Isomers, calculated energies in kcal/mol (gas phase, electronic energies; best shapes found; ±0.6 kcal/mol)

isomer,energy
C/C=C(\C)C(C)(O)SC,0.0
C=C(SC)C(C)(O)CC,1.8
C/C=C(/C)C(C)(O)SC,3.2
C=C(CC)C(C)(O)SC,3.9
CC[C@]1(C)O[C@]1(C)SC,10.2

---

isomer,energy
C[SiH](C)C(/C=N\S)=C/O,0.0
C[SiH](C)C(/C=[NH+]/[S-])=C/O,3.1
C[SiH](C)C(O)C(S)=C=N,10.5
C[SiH](C)C=C=C(O)NS,22.1
C[SiH](C)C(O)C#CNS,35.6
C[SiH](C)C(O)C=C=[NH+][S-],39.6